Loss of acetaldehyde, calculated (electronic energies, gas phase; products apart; closed-shell steps only; machine-learned potential)

barrier, reaction energy in kJ/mol
C=C[C@H]([C@@H](C)O)N(C)C>>C/C=C/N(C)C.CC=O  196 ± 3  46 ± 3
CCOC(S)/C(Cl)=C/OC>>CC=O.COC/C(Cl)=C/S  200 ± 3  17 ± 3
CCOC(S)/C(Cl)=C/OC>>CC=O.COC/C(Cl)=C\S  207 ± 3  25 ± 3
C=C=CC(=O)OCC>>C=CC=C=O.CC=O  216 ± 2  66 ± 1
C=C=C=C(F)C(C)O>>C=CC#CF.CC=O  221 ± 2  97 ± 2
CC(O)[SiH2]C#N>>CC=O.N=C=[SiH2]  246 ± 2  258 ± 2
C=COC(=C)CC(C)CC>>C#CCC(C)CC.CC=O  256 ± 2  87 ± 2
COC(C)OCCN>>CC=O.COCCN  311 ± 2  52 ± 2
C=C[C@H]([C@@H](C)O)N(C)C>>C=CCN(C)C.CC=O  375 ± 3  71 ± 3
CCOC(=O)N(C)C=O>>CC=O.CN([C]O)C=O  408 ± 3  285 ± 3